Computed reactions, easiest found (electronic energies, gas phase; products apart; closed-shell steps only)

product, barrier, reaction energy (eV)

Reactions of CCC(C)/C(N)=N/N
C/C=C(/N)NN.C=C	2.75 ± 0.02	1.89 ± 0.02
CC/C(C)=C(/N)NN	2.91 ± 0.02	0.74 ± 0.02
CC/C(C)=C(\N)NN	2.94 ± 0.02	0.74 ± 0.02
Reactions of CC#CCC(C)(CC)NCS
CC#CCC(C)(CC)[NH2+]C[S-]	1.34 ± 0.03	0.77 ± 0.03
C=NC(C)(CC)CC#CC.S	1.64 ± 0.03	0.79 ± 0.03
C=C(CC)CC#CC.NCS	3.09 ± 0.03	0.86 ± 0.03
CCC1(C)CC=C(C)N1CS	3.52 ± 0.09	-1.17 ± 0.03
Reactions of CC/C(S)=C(/N=O)OC1N[SiH2]1
C1=N[SiH2]1.CCC(S)C(=O)N=O	1.72 ± 0.09	0.69 ± 0.09
CC[C@H](S)C(=O)N1O[Si@H]1C=N	2.44 ± 0.03	-2.61 ± 0.03